Calculated reaction path (gas phase, no zero-point energy; ±0.6 kcal/mol)

CC(C)(C=O)CCN → CC1(C)CCNC1O

21
reactant, positions in Å
C -1.065 0.687 1.109
C -0.372 -0.463 0.390
C -0.424 -1.733 1.244
C -1.112 -0.782 -0.902
O -0.727 -1.601 -1.703
C 1.094 -0.147 0.063
C 1.302 1.186 -0.639
N 0.412 1.297 -1.793
H -0.509 0.971 2.003
H -2.069 0.392 1.420
H -1.154 1.559 0.462
H -1.455 -2.027 1.448
H 0.074 -1.561 2.200
H 0.071 -2.556 0.731
H -2.075 -0.259 -1.052
H 1.672 -0.154 0.990
H 1.477 -0.957 -0.562
H 2.363 1.285 -0.894
H 1.061 2.003 0.041
H 0.622 0.578 -2.475
H 0.533 2.190 -2.253

21
transition state, 29.9 kcal/mol above the reactant
C -0.954 0.696 1.306
C -0.251 -0.341 0.436
C -0.457 -1.739 0.992
C -0.772 -0.253 -1.012
O -0.465 -1.270 -1.848
C 1.236 -0.002 0.269
C 1.257 1.153 -0.726
N 0.174 0.803 -1.667
H -0.542 0.694 2.317
H -2.018 0.472 1.376
H -0.857 1.708 0.909
H -1.521 -1.957 1.103
H 0.011 -1.832 1.973
H -0.031 -2.474 0.313
H -1.812 0.110 -1.054
H 1.715 0.263 1.211
H 1.753 -0.863 -0.155
H 2.199 1.255 -1.260
H 1.029 2.101 -0.240
H 0.296 -0.206 -2.295
H -0.273 1.588 -2.124

21
product, -6.4 kcal/mol relative to the reactant
C -0.962 0.693 1.278
C -0.212 -0.315 0.411
C -0.423 -1.721 0.950
C -0.655 -0.140 -1.048
O -0.394 -1.335 -1.768
C 1.270 0.065 0.296
C 1.266 1.238 -0.680
N 0.143 0.944 -1.590
H -0.574 0.675 2.297
H -2.023 0.447 1.318
H -0.869 1.711 0.899
H -1.482 -1.983 0.952
H -0.058 -1.785 1.976
H 0.105 -2.452 0.343
H -1.720 0.100 -1.126
H 1.712 0.321 1.258
H 1.821 -0.775 -0.127
H 2.200 1.321 -1.232
H 1.107 2.180 -0.151
H -0.121 -1.042 -2.641
H -0.413 1.759 -1.794

Changing bonds at start, saddle and product (Å; atoms numbered as listed): N8–H20 1.01, 1.19, 2.26; C4–N8 2.73, 1.56, 1.45; O5–H20 2.68, 1.38, 0.96